Isomers, calculated energies in kcal/mol (gas phase, no zero-point energy; best shapes found; ±0.7 kcal/mol)

| isomer | energy |
|---|---|
| C#CO[C@H](O)C(=O)[C@H](C)N | 0.0 |
| C#COC(O)/C(O)=C(\C)N | 4.3 |
| C#CO[C@@H]1O[C@]1(O)[C@H](C)N | 17.1 |